Computed reactions and their energies (gas phase, no zero-point energy; relative to separate molecules; ±0.8 kcal/mol)

Reactions of FC1(Cl)C2=C1C2.OC1CSCO1

| product | reaction energy (kcal/mol) |
|---|---|
| F[C@]1(Cl)[C@@H]2C[C@@]21O[C@H]1CSCO1 | -66 |